Computed reactions, easiest found (gas phase, electronic energies; reactants and products apart; closed-shell steps only; machine-learned potential)

reaction, barrier, reaction energy (kcal/mol)
CC(C)N=C=C(F)CCO >> C=CC.N#CC(F)CCO  37.1 ± 0.8  -7.5 ± 0.7
CC(C)N=C=C(F)CCO >> C=C(F)/C=N\C(C)C.C=O  44.3 ± 0.7  7.9 ± 0.7
CC(C)N=C=C(F)CCO >> CC(C)NC1=C(F)CCO1  53.4 ± 0.7  -19.3 ± 0.7
CC(C)N=C=C(F)CCO >> C=CC(F)=C=NC(C)C.O  67.6 ± 0.7  8.4 ± 0.7
CC(C)N=C=C(F)CCO >> C=O.CC(F)=C=NC(C)C  93.9 ± 0.7  18.1 ± 0.7
C/C=C/N.C=CC(C)OP >> C[C@@H](C=N)CC[C@@H](C)OP  32.1 ± 0.7  -25.5 ± 0.7
C/C=C/N.C=CC(C)OP >> C[C@@H]([C@@H](C)C=N)[C@H](C)OP  39.3 ± 0.7  -26.1 ± 0.7
C/C=C/N.C=CC(C)OP >> C/C(=C\CC(C)CN)OP  39.5 ± 0.7  -20.6 ± 0.7
C/C=C/N.C=CC(C)OP >> C=C[C@H](N)CC[C@H](C)OP  39.7 ± 0.7  -19.6 ± 0.7
C/C=C/N.C=CC(C)OP >> C=C[C@H](C)OP[C@@H](N)CC  41.1 ± 0.7  -23.4 ± 0.7
C/C=C/N.C=CC(C)OP >> C=C[C@H](N)[C@@H](C)[C@H](C)OP  41.7 ± 0.7  -19.5 ± 0.7
C=CCC1=CNOC1 >> C=CCC(C=N)C=O  36.2 ± 2.1  -37.2 ± 0.6
C=CCC1=CNOC1 >> C[C@H]1C[C@]12C=NOC2  58.8 ± 0.6  -10.7 ± 0.6
C=CCC1=CNOC1 >> C1=C2CCCC2NO1  61.7 ± 0.6  -14.1 ± 0.6
CC/N=C1\C=C(N)CO1 >> CCN=C=CC(N)C=O  71.6 ± 0.6  26.2 ± 0.6
CC/N=C1\C=C(N)CO1 >> CC/N=C1\CC(=N)CO1  76.3 ± 0.6  5.2 ± 0.6
CC/N=C1\C=C(N)CO1 >> C.C=NC1=C=C(N)CO1  97.4 ± 0.7  64.2 ± 0.6
CC/N=C1\C=C(N)CO1 >> CC/N=C(\C=C=N)OC  105.6 ± 2.1  24.9 ± 0.6
CC/N=C1\C=C(N)CO1 >> C/C=N\C1=CC(N)CO1  106.5 ± 0.6  15.3 ± 0.6
CC/N=C1\C=C(N)CO1 >> NC1C=C(N2CC2)OC1  107.7 ± 2.1  31.8 ± 0.6
CC/N=C1\C=C(N)CO1 >> N[C@H]1COC2=NCC[C@@H]21  113.0 ± 0.6  -2.6 ± 0.6
C=C=C(C(=C)N)C1COC1 >> C=C1CC(N)=C1C1COC1  35.1 ± 0.7  -7.1 ± 0.7
C=C=C(C(=C)N)C1COC1 >> C=C=C(C=C)C(=C)N.C=O  69.4 ± 0.7  10.0 ± 0.7
C=C=C(C(=C)N)C1COC1 >> C=CC(C(C)=N)=C1COC1  72.4 ± 2.2  -13.2 ± 0.7
C=C=C(C(=C)N)C1COC1 >> C=C=C(C(=C)N)C(=C)CO  84.0 ± 0.7  -10.1 ± 0.7
O=C(O)C(C(=O)O)c1ccco1 >> O=C=O.OC(O)=Cc1ccco1  29.4 ± 0.5  8.6 ± 0.5
O=C(O)C(C(=O)O)c1ccco1 >> O=C(O)/C=C1/CC=CO1.O=C=O  42.9 ± 0.5  4.2 ± 0.5
O=C(O)C(C(=O)O)c1ccco1 >> C=C=CC(=O)C(C(=O)O)C(=O)O  91.7 ± 0.5  26.3 ± 0.5